Addition: 15 computed examples (gas phase, no zero-point energy; relative to separate molecules; closed-shell steps only; from a machine-learned potential)

(reaction energy, barrier; kcal/mol)
C=CC=C=O.c1c[nH]cn1 | C=C/C=C(/[O-])n1cc[nH+]c1 | +1.6 ± 0.7 | 6.0 ± 0.7
C=CO.COC(=O)C=C=O | COC(=O)/C=C(\O)CC=O | -32.9 ± 0.4 | 12.2 ± 0.4
COC=C=O.[SiH4] | COC([SiH3])C=O | -37.4 ± 0.4 | 19.5 ± 0.5
CN(C)/C=C\C#N.S | CN(C)C(S)CC#N | -13.1 ± 0.6 | 28.7 ± 0.6
C=P.NC(=O)C=C=O | C=PC(C=O)C(N)=O | -23.8 ± 0.6 | 32.3 ± 0.6
O.O=C=CCF | OC(O)=CCF | -13.5 ± 0.4 | 33.8 ± 0.5
Cl.Nc1ccc(C=C=O)cc1 | NC1=CC=C(C=C=O)C(Cl)C1 | +10.6 ± 0.8 | 37.1 ± 0.8
O=C=CCF.c1cc[nH]c1 | O=C(/C=C/F)C1CC=CN1 | -5.5 ± 0.7 | 41.2 ± 0.7
C=C=O.O=CO | C#COC(O)O | +33.4 ± 0.3 | 48.2 ± 0.4
CN(C)/C=C\C#N.[SiH4] | CN(C)CC([SiH3])C#N | -22.5 ± 0.6 | 49.8 ± 0.6
CN(C)/C=C/C(F)F.O=CO | CN(C)C(C=C(F)F)OCO | +19.6 ± 0.8 | 55.6 ± 0.8
C=CN(C)C.c1ccncc1 | C=C(C1C=CCN=C1)N(C)C | +10.9 ± 0.8 | 63.0 ± 0.8
CC(=O)O/C=C\N(C)C.CS | CC(=O)OC([CH-][NH+](C)C)CS | +27.4 ± 0.8 | 66.3 ± 0.8
CN(C)/C=C/C#N.O | CN(C)CC(O)C#N | -1.4 ± 0.6 | 74.9 ± 0.6
CC(C)C=C=O.CS | CC(C)/C=C(/O)CS | -17.6 ± 0.6 | 83.4 ± 0.6